Isomers, calculated energies in kJ/mol (gas phase, no zero-point energy; best shapes found; from a machine-learned potential, ±3 kJ/mol)

isomer,energy
CB1CCC(C)S1,0
CCC1CB(C)S1,64
C=CSB(C)CC,99
CCB1SC1CC,112
CCB(C)CC=S,175
C=[B-](CC)/[S+]=C\C,272

isomer,energy
O=C(F)B1CCCN1,0
C=CCB(N)C(=O)F,33
O=C(F)[BH-]1CCC=[NH+]1,84
CCCN=BC(=O)F,127
OC1(F)B2CCCN21,299

isomer,energy
CC(=O)C(Cl)(CO)CBr,0
O[C@@H]1COC[C@]1(Cl)CBr,31
C[C@@]1(O)OC[C@]1(Cl)CBr,46
C=C(O)C(Cl)(CO)CBr,50
C[C@@]1(O)OC[C@@]1(Cl)CBr,51

isomer,energy
C=C1[C@@H](CC)CN2C(=O)[C@@H]12,0
C#CC(CC)C/N=C/C=O,60
C#CC(/C=N/C(=C)O)CC,67
C#C[C@@H]1CN2C[C@]2(O)[C@@H]1C,77
C#CC(CC)CNC=C=O,111
C#CC(CC)CN1CC1=O,129